Lowest calculated barriers found (electronic energies, gas phase; reactants and products apart; closed-shell steps only)

Reactions of C=C(Cl)C(C)O.CC1=CON1Cl
* CC1=NO[C@@H]1[C@@](Cl)(CCl)[C@H](C)O, Ea = 30 ± 1 kcal/mol, energy change -62 ± 1 kcal/mol
* C=C1[C@@H]([C@](C)(Cl)[C@H](C)O)ON1Cl, Ea = 35 ± 1 kcal/mol, energy change -31 ± 1 kcal/mol  (addition)
* C=C(Cl)[C@@H](C)O[C@]1(C)CON1Cl, Ea = 48 ± 1 kcal/mol, energy change -23 ± 1 kcal/mol  (addition)

* * *

Reactions of CC#C[C@H]1CC[C@H](S)CC1
* CC#CC1CC=CCC1.S, Ea = 70 ± 1 kcal/mol, energy change 21 ± 1 kcal/mol  (loss of hydrogen sulfide)
* CC#CC(CC)CCC=S, Ea = 83 ± 1 kcal/mol, energy change 20 ± 1 kcal/mol

* * *

Reactions of C=NC(=C)C(C)(F)OCC
* C=NC(=C)C(=C)OCC.F, Ea = 54 ± 1 kcal/mol, energy change 17 ± 1 kcal/mol  (loss of hydrogen fluoride)
* C=C.C=NC(=C)C(C)(O)F, Ea = 70 ± 1 kcal/mol, energy change 17 ± 1 kcal/mol  (loss of ethylene)
* C=C(F)OCC.C=C=NC, Ea = 76 ± 1 kcal/mol, energy change 33 ± 1 kcal/mol
* C=C1N(C)[C@@H](C)O[C@]1(C)F, Ea = 77 ± 2 kcal/mol, energy change -20 ± 1 kcal/mol
* C=N[C@@]1(C)C[C@@]1(F)OCC, Ea = 79 ± 2 kcal/mol, energy change 16 ± 1 kcal/mol
* C=C=NCCC.CC(=O)F, Ea = 85 ± 1 kcal/mol, energy change 0 ± 1 kcal/mol
* [CH]NC(=C)C(C)(F)OCC, Ea = 88 ± 1 kcal/mol, energy change 39 ± 1 kcal/mol  ([1,2] hydrogen shift)
* C=N[C@@H]1CCCO[C@@]1(C)F, Ea = 101 ± 1 kcal/mol, energy change -20 ± 1 kcal/mol
* C=N[C@@H]1C[C@H](C)O[C@@]1(C)F, Ea = 104 ± 1 kcal/mol, energy change -22 ± 1 kcal/mol

* * *

Reactions of CC1CCC=C(N)C1=O
* C[C@@H]1CC[C@H]2C(=N)[C@@]12O, Ea = 54 ± 1 kcal/mol, energy change 42 ± 1 kcal/mol
* CC1CCCC(=N)C1=O, Ea = 73 ± 1 kcal/mol, energy change 5 ± 1 kcal/mol  ([1,3] hydrogen shift)
* CC1CC=CC(N)=C1O, Ea = 86 ± 1 kcal/mol, energy change 14 ± 1 kcal/mol  ([1,5] hydrogen shift)

* * *

Reactions of CC(=S)OCCl.CCC1NN1C
* CCC1N(C)N1[SH+][C-](C)OCCl, Ea = 65 ± 2 kcal/mol, energy change 53 ± 1 kcal/mol  (addition)

* * *

Reactions of O=C1OCC1(O)Br
* Br.O=C1COC1=O, Ea = 43 ± 1 kcal/mol, energy change 13 ± 1 kcal/mol  (loss of hydrogen bromide)
* C=C(O)Br.O=C=O, Ea = 44 ± 1 kcal/mol, energy change -18 ± 1 kcal/mol  (retro-[2+2] cycloaddition)
* O=C1COC1(O)Br, Ea = 50 ± 1 kcal/mol, energy change 15 ± 1 kcal/mol
* O=C1OC1(O)CBr, Ea = 51 ± 1 kcal/mol, energy change 10 ± 1 kcal/mol
* O=C(Br)C1(O)CO1, Ea = 55 ± 1 kcal/mol, energy change 13 ± 1 kcal/mol
* Br.O=C1OC=C1O, Ea = 61 ± 2 kcal/mol, energy change 35 ± 1 kcal/mol  (loss of hydrogen bromide)
* C=O.O=C=C(O)Br, Ea = 69 ± 1 kcal/mol, energy change 53 ± 1 kcal/mol  (retro-[2+2] cycloaddition)
* COC(=O)C(=O)Br, Ea = 82 ± 1 kcal/mol, energy change -9 ± 1 kcal/mol

* * *

Reactions of CC1=NO[S+]([B-]23CC2(C)C3=O)C1
* CC1=NO[B-]2(CC(C)=C2O)[S+]=C1, Ea = 18 ± 1 kcal/mol, energy change -38 ± 1 kcal/mol
* CC1=N[B-]2(CC2(C)C#[O+])S(=O)C1, Ea = 25 ± 2 kcal/mol, energy change -63 ± 1 kcal/mol

* * *

Reactions of C#COCCC(C)NC
* C=C=O.C=CC(C)NC, Ea = 31 ± 1 kcal/mol, energy change -17 ± 1 kcal/mol  (loss of ketene)
* C#COC/C=C/C.CN, Ea = 63 ± 1 kcal/mol, energy change 19 ± 1 kcal/mol  (loss of methylamine)
* C#COCCC=C.CN, Ea = 68 ± 1 kcal/mol, energy change 20 ± 1 kcal/mol  (loss of methylamine)

* * *

Reactions of CC#CC(C)(S)C(C)=N
* CC#N.CC=C=C(C)S, Ea = 44 ± 1 kcal/mol, energy change 5 ± 1 kcal/mol
* C/C=C1/SC1(C)C(C)=N, Ea = 59 ± 1 kcal/mol, energy change -10 ± 1 kcal/mol
* C=C(N)C(C)(S)C#CC, Ea = 68 ± 1 kcal/mol, energy change 5 ± 1 kcal/mol  ([1,3] hydrogen shift)
* CC1=NC(C)C(S)=C1C, Ea = 68 ± 2 kcal/mol, energy change -37 ± 1 kcal/mol
* C=C=N.CC=C=C(C)S, Ea = 70 ± 1 kcal/mol, energy change 33 ± 1 kcal/mol
* C/C=C1/N=C(C)C1(C)S, Ea = 87 ± 1 kcal/mol, energy change -8 ± 1 kcal/mol

* * *

Reactions of COB(C)C1NNS1
* CO[B-]1(C)C=[NH+]NS1, Ea = 19 ± 1 kcal/mol, energy change -10 ± 1 kcal/mol  ([1,2] shift of a group)
* CO[B-]1(C)SC1[NH+]=N, Ea = 24 ± 2 kcal/mol, energy change -5 ± 1 kcal/mol  ([1,4] shift of a group)
* COB(C)/C=[NH+]/N[S-], Ea = 25 ± 2 kcal/mol, energy change -5 ± 1 kcal/mol  (ring opening)

* * *

Reactions of CCC#CCC(N)F
* CCC#CCC=N.F, Ea = 50 ± 1 kcal/mol, energy change 16 ± 1 kcal/mol  (loss of hydrogen fluoride)
* C=C=CCC.N=CF, Ea = 58 ± 1 kcal/mol, energy change 23 ± 1 kcal/mol
* CCC#C/C=C/F.N, Ea = 72 ± 1 kcal/mol, energy change 23 ± 1 kcal/mol  (loss of ammonia)
* CC#CCC.N=CF, Ea = 104 ± 1 kcal/mol, energy change 19 ± 1 kcal/mol

* * *

Reactions of C=C(NCP)[C@@H](C)[C@@H](C)C=O
* C[C@@H]1[C@H](C)/C(=N/CP)C[C@@H]1O, Ea = 41 ± 1 kcal/mol, energy change -11 ± 1 kcal/mol
* C/C=C(/CO/C=C/C)NCP, Ea = 54 ± 1 kcal/mol, energy change 20 ± 1 kcal/mol  ([3,3] sigmatropic shift)
* C=C(NCPC=O)C(C)CC, Ea = 76 ± 1 kcal/mol, energy change 0 ± 1 kcal/mol